Computed reactions and their energies (electronic energies, gas phase; products apart; from a machine-learned potential, ±0.5 kcal/mol)

C[O:1][CH2:2]/C(O)=C\[NH2:3] → C[OH:1].OC(C=[NH:3])=[CH2:2] (loss of methanol): broken O1–C2, N3–H4; formed O1–H4; ΔE = 3.3 kcal/mol

N/[CH:4]=C(/O)[CH2:3][O:2][CH3:1] → N[CH2:4]C(O)=[CH2:3].[CH2:1]=[O:2] (loss of formaldehyde): broken C1–H5, O2–C3; formed C4–H5; ΔE = 6.6 kcal/mol

C[O:1][CH2:2]/C([OH:3])=[CH:4]\N → C[OH:1].N[CH:4]1C(=[CH2:2])[O:3]1 (loss of methanol): broken O1–C2, O3–H5; formed O1–H5, O3–C4; ΔE = 29.9 kcal/mol

COC/C([OH:1])=[CH:2]\N → COCC(=[O:1])[CH2:2]N ([1,3] hydrogen shift): broken O1–H3; formed C2–H3; ΔE = -8.9 kcal/mol

O/C(=C/[NH2:3])C[O:2][CH3:1] → O/C(=C/[NH:3][CH3:1])C[OH:2] (rearrangement): broken C1–O2, N3–H4; formed C1–N3, O2–H4; ΔE = -2.1 kcal/mol

CO[CH2:1]/[C:2](=C\N)[OH:3] → CO[CH3:1].NC=[C:2]=[O:3] (fragmentation): broken C1–C2, O3–H4; formed C1–H4; ΔE = 24.1 kcal/mol